Isomers by computed energy, kJ/mol (gas phase, no zero-point energy; best shapes found; machine-learned potential, ±2 kJ/mol)

C=C1N=CC=CCC1O < C=N[C@]12CC=C[C@H]1[C@H]2O < O[C@@H]1C=C[C@H]2CN=C1C2 < C1N=C2C[C@H]1C[C@H]1O[C@@H]21
0, 67, 72, 132

---

N=CC(=S)OCF < C=NC(=S)OCF < [C-]#[N+]C(S)OCF < FCOC1(S)C=N1
0, 12, 82, 140